Partners for COC(=O)CC(F)(F)F: lowest calculated barriers found (electronic energies, gas phase; reactants and products apart; machine-learned potential, ±0.9 kcal/mol)

formaldehyde oxide: COC1(CC(F)(F)F)OCOO1, barrier -2 kcal/mol, ΔE -41 kcal/mol
acetic acid: COC(O)(CC(F)(F)F)OC(C)=O, barrier 14 kcal/mol, ΔE +2 kcal/mol
hydrogen chloride: COC(O)(Cl)CC(F)(F)F, barrier 23 kcal/mol, ΔE +7 kcal/mol
methyl azide: COC1(CC(F)(F)F)ON=NN1C, barrier 31 kcal/mol, ΔE +14 kcal/mol
hydrazine: CO.NNC(=O)CC(F)(F)F, barrier 36 kcal/mol, ΔE -1 kcal/mol
methanol: COC(O)(CC(F)(F)F)OC, barrier 38 kcal/mol, ΔE +1 kcal/mol
2-methoxybutadiene: C=CC(C)(OC)O/C(=C\C(F)(F)F)OC, barrier 39 kcal/mol, ΔE +15 kcal/mol
1,3-butadiene: COC1(CC(F)(F)F)CC=CCO1, barrier 40 kcal/mol, ΔE -5 kcal/mol